Computed reactions, easiest found (gas phase, electronic energies; reactants and products apart)

reaction, barrier, reaction energy (kcal/mol)
C=P.CS(=O)(=O)CN=C=O>>CPOS(C)(=O)=CN=C=O  38.7 ± 0.8  +12.2 ± 0.8
C=P.CS(=O)(=O)CN=C=O>>C=S(=O)(CN=C=O)OPC  40.3 ± 0.7  +11.6 ± 0.7
C=P.CS(=O)(=O)CN=C=O>>CP=O.CS(=O)CN=C=O  56.4 ± 0.7  -16.7 ± 0.7
C=P.CS(=O)(=O)CN=C=O>>CS(=O)(=CN=C=O)OCP  57.1 ± 0.8  +35.5 ± 0.8
C=P.CS(=O)(=O)CN=C=O>>C=NC(=O)OPCS(C)=O  68.6 ± 0.7  -19.4 ± 0.7
C=P.O=C=NCB(O)O>>O=C(CP)/N=C/B(O)O  25.6 ± 0.6  -14.4 ± 0.6
C=P.O=C=NCB(O)O>>CPOB(O)CN=C=O  32.8 ± 0.6  -33.3 ± 0.6
C=P.O=C=NCB(O)O>>C=PN(C=O)CB(O)O  37.6 ± 0.6  -27.2 ± 0.6
C=P.O=C=NCB(O)O>>CPOC1=NCB(O)O1  38.2 ± 0.6  -25.1 ± 0.6
C=P.O=C=NCB(O)O>>O=C=NCB(O)OCP  49.8 ± 0.6  -11.2 ± 0.6
C=P.O=C=NCC1CO1>>O=C(CP)/N=C\C1CO1  28.6 ± 0.6  -14.6 ± 0.6
C=P.O=C=NCC1CO1>>C=PC(=O)NCC1CO1  49.8 ± 0.7  -20.7 ± 0.6
C=P.O=C=NCCF>>O=C1CPN1CCF  27.2 ± 0.6  -32.0 ± 0.6
C=P.O=C=NCCF>>O=C(CP)/N=C\CF  28.1 ± 0.6  -12.6 ± 0.6
C=P.O=C=NCCF>>CPC(=O)/N=C/CF  28.3 ± 0.6  -13.6 ± 0.6
C=P.O=C=NCCF>>O=C(CP)/N=C/CF  28.6 ± 0.6  -13.1 ± 0.6
C=P.O=C=NCCF>>C=PC(=O)NCCF  44.8 ± 0.6  -19.2 ± 0.6
C=P.COCN=C=O>>C=NC(=O)CPOC  27.6 ± 0.6  -26.9 ± 0.6
C=P.COCN=C=O>>CO/C=N/C(=O)PC  28.2 ± 0.6  -28.9 ± 0.6
C=P.COCN=C=O>>C=PO/C=N/COC  46.9 ± 0.6  -12.8 ± 0.6
C=P.COCN=C=O>>COPCCN=C=O  51.0 ± 2.1  -40.2 ± 0.6
C=P.NCN=C=O>>NCN1PCC1=O  26.6 ± 0.5  -31.0 ± 0.5
C=P.NCN=C=O>>CPC(=O)/N=C/N  27.0 ± 0.5  -30.4 ± 0.5
C=P.NCN=C=O>>CPNCN=C=O  29.7 ± 0.5  -32.1 ± 0.5
C=P.NCN=C=O>>C=PN(C=O)CN  37.8 ± 0.5  -25.4 ± 0.5
C=P.O=C=NCCl>>CPC(=O)/N=C\Cl  24.9 ± 0.5  -18.9 ± 0.5
C=P.O=C=NCCl>>O=C(CP)/N=C\Cl  25.7 ± 0.5  -17.8 ± 0.5
C=P.O=C=NCCl>>C=NC(=O)CPCl  30.1 ± 0.5  -31.4 ± 0.5
C=P.O=C=NCCl>>C=PO/C=N/CCl  44.4 ± 0.5  -13.7 ± 0.5
C=P.COCCN=C=O>>COCCN1PCC1=O  27.7 ± 0.6  -30.2 ± 0.6
C=P.COCCN=C=O>>COC/C=N/C(=O)PC  29.9 ± 0.7  -13.8 ± 0.6
C=P.COCCN=C=O>>COC/C=N/C(=O)CP  30.3 ± 0.6  -13.1 ± 0.6
C=P.COCCN=C=O>>C=PN(C=O)CCOC  39.5 ± 0.7  -24.0 ± 0.6
C=P.COCCN=C=O>>C=P/C(O)=N\CCOC  65.0 ± 0.7  -4.8 ± 0.6